Easiest reactions found, calculated (gas phase, electronic energies; reactants and products apart; closed-shell steps only)

{"reactant": "C#CC1=CN1.CO/C=C/N=S", "reactions_kcal_mol": [{"product": "C#CC1(SN/C=C/OC)C=N1", "reaction_energy": -55.9, "barrier": -4.3, "error": 2.2, "type": "addition"}, {"product": "C#C[C@@]1([C@H](COC)N=S)C=N1", "reaction_energy": -45.0, "barrier": 17.2, "error": 2.1, "type": "addition"}]}

---

{"reactant": "CC1=N[C@@](C)(N)C[C@@H](F)N1", "reactions_kcal_mol": [{"product": "CC1=NC(C)(N)CC=N1.F", "reaction_energy": 19.4, "barrier": 43.3, "error": 0.7, "type": "loss of hydrogen fluoride"}]}

---

{"reactant": "CC(=O)C1=CPCO1", "reactions_kcal_mol": [{"product": "C=[PH]=CC(=O)C(C)=O", "reaction_energy": 25.5, "barrier": 40.6, "error": 0.6, "type": "ring opening"}, {"product": "C/C(O)=C1\\C=PCO1", "reaction_energy": 3.1, "barrier": 59.5, "error": 0.6}, {"product": "C/C([O-])=C1/C=PC[OH+]1", "reaction_energy": 51.9, "barrier": 59.7, "error": 0.6, "type": "hydrogen shift"}, {"product": "C=C(O)C1=CPCO1", "reaction_energy": 9.5, "barrier": 69.8, "error": 0.6, "type": "[1,3] hydrogen shift"}]}

---

{"reactant": "CO[C@@]1(/C=N/O)C[C@@H]1C", "reactions_kcal_mol": [{"product": "C=CC/C(=C\\NO)OC", "reaction_energy": 7.4, "barrier": 38.9, "error": 0.6}, {"product": "CO[C@@]1(C#N)C[C@@H]1C.O", "reaction_energy": -30.7, "barrier": 60.4, "error": 0.7, "type": "loss of water"}, {"product": "CO/C(=C\\N=O)C(C)C", "reaction_energy": 0.0, "barrier": 79.5, "error": 0.7}]}

---

{"reactant": "C=C[Si@@H](CC)C1=N[C@@H](C)N=N1", "reactions_kcal_mol": [{"product": "C=C[SiH](CC)c1n[nH]c(C)n1", "reaction_energy": -29.6, "barrier": 27.5, "error": 0.8, "type": "[1,5] hydrogen shift"}, {"product": "C=C[SiH](CC)c1nnc(C)[nH]1", "reaction_energy": -26.9, "barrier": 32.0, "error": 0.8, "type": "[1,5] hydrogen shift"}, {"product": "C=C[SiH](CC)c1nncn1C", "reaction_energy": -17.8, "barrier": 48.6, "error": 0.8, "type": "[1,5] shift of a group"}, {"product": "CC[Si@H]1C2=NN3C[C@H]1N2[C@H]3C", "reaction_energy": 36.8, "barrier": 65.2, "error": 0.8}]}

---

{"reactant": "CNC1(O)N=CS1", "reactions_kcal_mol": [{"product": "CN/C(O)=N\\C=S", "reaction_energy": -18.6, "barrier": 2.1, "error": 0.5, "type": "ring opening"}]}

---

{"reactant": "COC1(C)C=C1[C]O", "reactions_kcal_mol": [{"product": "C[C@@]12C=C1[C@@H](O)CO2", "reaction_energy": -42.6, "barrier": 29.6, "error": 0.4}, {"product": "COC(C)C=C=C=O", "reaction_energy": -65.5, "barrier": 32.6, "error": 0.3}, {"product": "COC1(C)CC1=C=O", "reaction_energy": -65.2, "barrier": 36.0, "error": 0.4, "type": "[1,4] hydrogen shift"}]}

---

{"reactant": "CO[C@@H](C)/C=N/[C@@H](C)C(C)=O", "reactions_kcal_mol": [{"product": "C/C=C/NC(C)C(C)=O.C=O", "reaction_energy": 12.8, "barrier": 53.8, "error": 0.8, "type": "loss of formaldehyde"}]}

---

{"reactant": "CC1(C2CCC2)CC1", "reactions_kcal_mol": [{"product": "C=C.C=CC1(C)CC1", "reaction_energy": 21.1, "barrier": 67.5, "error": 2.0, "type": "retro-[2+2] cycloaddition"}, {"product": "C=CC(C)C1CCC1", "reaction_energy": -4.9, "barrier": 69.0, "error": 2.0}, {"product": "CC/C=C/C1(C)CC1", "reaction_energy": -5.0, "barrier": 77.3, "error": 2.0}, {"product": "C=C(CC)C1CCC1", "reaction_energy": -6.2, "barrier": 77.3, "error": 2.0}, {"product": "CCC(C)=C1CCC1", "reaction_energy": -7.2, "barrier": 78.0, "error": 2.0}]}

---

{"reactant": "CN=C=CC=O.FCNC1CN1", "reactions_kcal_mol": [{"product": "C/N=C(/CC=O)N(CF)C1CN1", "reaction_energy": -23.4, "barrier": 47.0, "error": 0.8, "type": "addition"}, {"product": "[CH2-][NH+]1/C(=N\\C)C(C=O)C1NCF", "reaction_energy": 30.9, "barrier": 68.1, "error": 0.8}]}

---

{"reactant": "C=C(F)C(C)Cl.N/N=C/SS", "reactions_kcal_mol": [{"product": "C[C@@H](Cl)[C@@](C)(F)[C@H](N=N)SS", "reaction_energy": -19.8, "barrier": 44.5, "error": 0.8, "type": "addition"}, {"product": "C[C@@H](Cl)[C@](C)(F)N/N=C/SS", "reaction_energy": -29.4, "barrier": 51.8, "error": 0.8, "type": "addition"}, {"product": "C[C@@H](Cl)[C@H](F)CN/N=C/SS", "reaction_energy": -19.9, "barrier": 54.4, "error": 0.8, "type": "addition"}]}

---

{"reactant": "OC1=CP[C@@H]2C[C@H]12", "reactions_kcal_mol": [{"product": "OC1=CCCP=C1", "reaction_energy": -9.6, "barrier": 48.4, "error": 0.5}, {"product": "OC1=CCC=PC1", "reaction_energy": -7.5, "barrier": 48.7, "error": 2.1}, {"product": "OC1=CC=CPC1", "reaction_energy": -10.3, "barrier": 65.9, "error": 0.5}, {"product": "CC1C=PC=C1O", "reaction_energy": -12.1, "barrier": 76.3, "error": 0.5}, {"product": "OC1=CP2CC2C1", "reaction_energy": -9.4, "barrier": 87.2, "error": 2.1}]}